Computed activation energies (electronic energies, gas phase; closed-shell steps only; from a machine-learned potential)

Start: CC[C@@]1(N)C[C@@H](C)C1
- CCC1=CC(C)C1.N: barrier 75 ± 1 kcal/mol
- CCC(=N)CC(C)C: barrier 86 ± 1 kcal/mol
- CC.CC1CC(=N)C1: barrier 103 ± 1 kcal/mol

---

Start: C=C1C=C(Cl)O1
- C=C=CC(=O)Cl: barrier 23 ± 1 kcal/mol
- C=C1O/C1=C\Cl: barrier 116 ± 1 kcal/mol

---

Start: C=C1CCCB1CC
- C=CCC(=C)BCC: barrier 49 ± 1 kcal/mol
- C=C=CCCBCC: barrier 62 ± 1 kcal/mol
- C=C1B=CCC1.CC: barrier 66 ± 1 kcal/mol
- C1CB2CCCC2C1: barrier 95 ± 1 kcal/mol

---

Start: N#CC/C(C=O)=C/O
- N#CCC1=COC1O: barrier 56 ± 1 kcal/mol
- N=C1CC1(C=O)C=O: barrier 63 ± 1 kcal/mol
- O=CC1=CC=NC1O: barrier 84 ± 2 kcal/mol
- C=C=N.O=CC#CO: barrier 102 ± 1 kcal/mol